Calculated reaction energies (gas phase, electronic energies; products apart; closed-shell steps only; machine-learned potential, ±0.5 kcal/mol)

**C/C(=C\O)C(O)CO**
  C[C@H]1[C@@H](O)CO[C@@H]1O   energy change -12 kcal/mol
  C[C@H](C=O)[C@H](O)CO   energy change -8 kcal/mol
  C[C@H](C=O)[C@@H](O)CO   energy change -8 kcal/mol
  CC(/C=C/O)=C\O.O   energy change 8 kcal/mol
  C=C(O)/C(C)=C/O.O   energy change 5 kcal/mol